Lowest calculated barriers found (gas phase, electronic energies; relative to separate molecules; from a machine-learned potential)

**C=C(C)CN(C)C(=C)CC**
1. C=C(C)CC/C(CC)=N/C; activation energy 41 ± 1 kcal/mol; ΔE -8 ± 1 kcal/mol
2. CC[C@@]12CC[C@]1(C)CN2C; activation energy 93 ± 1 kcal/mol; ΔE 8 ± 1 kcal/mol


**C=C(F)CN.CCC(=O)SC**
1. CCC(O)(C/C(F)=C/N)SC; activation energy 40 ± 1 kcal/mol; ΔE -6 ± 1 kcal/mol
2. CCC(O)(C/C(F)=C\N)SC; activation energy 41 ± 1 kcal/mol; ΔE -5 ± 1 kcal/mol
3. C/C=C(/OC(C)(F)CN)SC; activation energy 42 ± 1 kcal/mol; ΔE -4 ± 1 kcal/mol
4. C/C=C(\OC(C)(F)CN)SC; activation energy 42 ± 1 kcal/mol; ΔE -5 ± 1 kcal/mol
5. CCC(=O)CC(F)(CN)SC; activation energy 46 ± 1 kcal/mol; ΔE -15 ± 1 kcal/mol
6. C=C(F)[C@@H](N)[C@@](O)(CC)SC; activation energy 74 ± 2 kcal/mol; ΔE -2 ± 1 kcal/mol
7. CCC(O)(/C=C(\F)CN)SC; activation energy 78 ± 1 kcal/mol; ΔE -2 ± 1 kcal/mol